Calculated reaction energies (gas phase, electronic energies; reactants and products apart; closed-shell steps only; machine-learned potential, ±0.6 kcal/mol)

{"reactant": "B.O=C=O", "reactions_kcal_mol": [{"product": "BOC=O", "reaction_energy": -25, "type": "addition"}]}


{"reactant": "N/C=N\\C(=O)NS/N=C(/F)Br", "reactions_kcal_mol": [{"product": "N=C/N=C(\\O)NS/N=C(/F)Br", "reaction_energy": 12, "type": "[1,5] hydrogen shift"}, {"product": "N/C=[NH+]\\C([O-])=N\\S/N=C(/F)Br", "reaction_energy": 17, "type": "[1,3] hydrogen shift"}]}


{"reactant": "FC#CCCBr.O=C1NCOS1", "reactions_kcal_mol": [{"product": "F/C(=C\\CCBr)OC1=NCOS1", "reaction_energy": -34, "type": "addition"}, {"product": "F/C=C(\\CCBr)OC1=NCOS1", "reaction_energy": -30, "type": "addition"}, {"product": "OC1(C(F)=C=CCBr)NCOS1", "reaction_energy": -14, "type": "addition"}, {"product": "FC#CCCBr.OC1=NCOS1", "reaction_energy": 10, "type": "[1,3] hydrogen shift"}]}


{"reactant": "C=C(CC)C(=O)C#N", "reactions_kcal_mol": [{"product": "CCC1=C(C#N)OC1", "reaction_energy": 25, "type": "ring closure (ring of 4)"}, {"product": "CC1(C(=O)C#N)CC1", "reaction_energy": 5}, {"product": "CC[C@]12C(=O)[C@@H]3[C@H]1N32", "reaction_energy": 48}]}


{"reactant": "C[C@H]1NCC[C@]1(C)O", "reactions_kcal_mol": [{"product": "CC1=C(C)NCC1.O", "reaction_energy": 9, "type": "loss of water"}, {"product": "C=C1CCNC1C.O", "reaction_energy": 16, "type": "loss of water"}, {"product": "CCNC(C)C(C)=O", "reaction_energy": 3}, {"product": "CCNCCC(C)=O", "reaction_energy": 4}, {"product": "C.CC1NCCC1=O", "reaction_energy": 8, "type": "loss of methane"}, {"product": "CC1(C)CCNC1O", "reaction_energy": -2}, {"product": "C[C@H]1[C@@H](O)CN[C@@H]1C", "reaction_energy": 4}]}


{"reactant": "BC1=CC=NCC1(N)NC", "reactions_kcal_mol": [{"product": "C[NH2+]C12CN=CC=C1[BH2-]N2", "reaction_energy": 15}, {"product": "B[C@]12C[C@H]1N=C[C@@]2(N)NC", "reaction_energy": 8}]}


{"reactant": "C=C[C@H](C)[C@H](C)O[C@H](C)CC", "reactions_kcal_mol": [{"product": "C/C=C/C.C=COC(C)CC", "reaction_energy": 20}, {"product": "C=CC(C)C=C.CCC(C)O", "reaction_energy": 18}]}


{"reactant": "CC[SiH2]C(P)(OC)OC(C)=N", "reactions_kcal_mol": [{"product": "CC(N)=O.CC[SiH2]C(=P)OC", "reaction_energy": -9}, {"product": "CC#N.CC[SiH2]C(=O)P.CO", "reaction_energy": 16}, {"product": "CC(N)=O.CC/[SiH]=C(/P)OC", "reaction_energy": 18}, {"product": "C=C(N)OC(P)(OC)[SiH2]CC", "reaction_energy": 12, "type": "[1,3] hydrogen shift"}, {"product": "CC/[SiH]=C(\\P)OC(C)=N.CO", "reaction_energy": 31, "type": "loss of methanol"}]}


{"reactant": "N#CC(=O)[Si]1(O)C=N1", "reactions_kcal_mol": [{"product": "C#[N+]/[Si](O)=C(\\[O-])C#N", "reaction_energy": 5, "type": "ring opening"}, {"product": "N#CC(=O)[SiH](O)C#N", "reaction_energy": -30}]}


{"reactant": "CN1NC1F.N[C@H](O)[C@@H](O)F", "reactions_kcal_mol": [{"product": "CN1NC1F.F.NC(O)C=O", "reaction_energy": 14, "type": "loss of hydrogen fluoride"}]}


{"reactant": "C=NC([SiH3])CCC", "reactions_kcal_mol": [{"product": "C/N=C/[SiH3].C=CC", "reaction_energy": 24, "type": "loss of propene"}, {"product": "C=[NH+]C([SiH2-])CCC", "reaction_energy": 44, "type": "[1,3] hydrogen shift"}, {"product": "C=N.CC/C=C\\[SiH3]", "reaction_energy": 20}, {"product": "C=N.CC/C=C/[SiH3]", "reaction_energy": 18}, {"product": "C=N[SiH2]CCCC", "reaction_energy": -21}, {"product": "C=NC1CCC[SiH2]1.[H][H]", "reaction_energy": 14, "type": "loss of hydrogen"}]}


{"reactant": "C=C(C)CC(O)=S", "reactions_kcal_mol": [{"product": "C=C(C)CC(=O)S", "reaction_energy": -2, "type": "[1,3] hydrogen shift"}, {"product": "C=C(C)C.O=C=S", "reaction_energy": -10}, {"product": "C=C(C)/C=C(\\O)S", "reaction_energy": 12, "type": "[1,3] hydrogen shift"}, {"product": "C=C1CSC(O)C1", "reaction_energy": 0}]}